Loss of acetaldehyde: 12 computed examples (gas phase, no zero-point energy; products apart; closed-shell steps only; machine-learned potential, ±0.6 kcal/mol)

barrier, reaction energy in kcal/mol
C/C=C(\CC(C)O)NC → C=C(CC)NC.CC=O: 35.4, 14.1
CCOCC=C=C(C)C → C=CC=C(C)C.CC=O: 43.3, -10.6
CC=C=C(CC)C(C)O → CC=O.CCC#CCC: 43.7, 14.2
C#C/C(=C/C)[C@@H](C)[C@@H](C)O → C#C/C(=C\C)CC.CC=O: 44.8, 12.9
C=C=NC(P)(Cl)OCC → C=C/N=C(\P)Cl.CC=O: 46.5, -1.2
C=N[C@@]([SiH3])(Cl)[C@H](C)O → C/N=C(/[SiH3])Cl.CC=O: 47.0, 11.7
C=COC(=C)CBr → C=C=CBr.CC=O: 63.4, 23.0
C/C=C(/S)CC(C)=O → C=CC(=C)S.CC=O: 65.2, 28.5
C[C@@H]1O[C@]1(CS)CCl → CC=O.S/C=C/CCl: 77.5, 8.0
CC/C=N/CCO → CC=O.CCC=N: 79.4, 9.1
C/C=C(\CC(C)O)NC → C/C=C(\C)NC.CC=O: 87.7, 14.6
C#C/C(=C/C)[C@@H](C)[C@@H](C)O → C#C/C(=C/C)CC.CC=O: 90.0, 14.6